Isomers, calculated energies in kcal/mol (gas phase, no zero-point energy; best shapes found; ±0.5 kcal/mol)

| isomer | energy |
|---|---|
| C=C[C@@H](C)[C@H]1PS1 | 0.0 |
| C=C(/C=C/C)PS | 1.2 |
| C=C/C(=C\C)PS | 2.8 |
| CCC1C/C1=P\S | 13.2 |
| C[C@@H]1[C@@H]2C[C@]12PS | 26.2 |
| C/C=C\CC#[PH]S | 57.5 |